[1,5] shift of a group: 10 computed examples (electronic energies, gas phase; closed-shell steps only; from a machine-learned potential)

(reaction energy; kJ/mol)
O=C1C=CC(O)=C=C1Cl | O=C1C#CC(O)=CC1Cl | +68 ± 3
CC1(S)CC(=S)N=N1 | CC1=NN=C(SS)C1 | -50 ± 2
C=CC(=C)C=C=C(F)Cl | C=C/C(=C/C#CF)CCl | +36 ± 3
CC(=S)/C(F)=C1\CO1 | CC1=C(F)C(=O)CS1 | -228 ± 2
C=C1C=C(C)C(O)(O)O1 | Cc1cc(CO)oc1O | +29 ± 2
C=C(/C=C(/C)ON)/C=N/CC | CC/N=C/C(=C/C(C)=O)CN | -207 ± 3
C=[B-]1C(C)=[O+]C(C)(C)C1C | CC[B-]1=C(C)[O+]=C(C)C1C | +41 ± 3
C#C/C(N)=C(\SC)N(C)N | CC=C=C(N)C(=S)N(C)N | -81 ± 3
C/C=C1/OC=NC1=O | C/C=C1\O\C1=N\C=O | +208 ± 2
C=C(C)/C=C(/O)CCCC | C=C(O)/C=C(/C)CCCC | -1 ± 2